Lowest calculated barriers found (gas phase, no zero-point energy; products apart; closed-shell steps only; machine-learned potential)

# C=CC1C[NH2+]1

| product | barrier (kcal/mol) | reaction energy (kcal/mol) | kind |
|---|---|---|---|
| C=CCC=[NH2+] | 49 ± 1 | -16 ± 1 |  |
| C=CC[NH+]=C | 69 ± 1 | -6 ± 1 |  |

# BN(C)CC(C)(C)[SiH2]C

| product | barrier (kcal/mol) | reaction energy (kcal/mol) | kind |
|---|---|---|---|
| B=NCC(C)(C)[SiH2]C.C | 81 ± 1 | 11 ± 1 | loss of methane |
| BN1CC(C)(C)[SiH]1C.C | 109 ± 1 | -8 ± 1 | loss of methane |

# CO/N=C(/F)CSC

| product | barrier (kcal/mol) | reaction energy (kcal/mol) | kind |
|---|---|---|---|
| C=C(F)NOC.C=S | 53 ± 1 | 39 ± 1 |  |

# CCC1(C)CNC(S)(S)C1

| product | barrier (kcal/mol) | reaction energy (kcal/mol) | kind |
|---|---|---|---|
| CC[C@]1(C)C[NH2+][C@@]([S-])(S)C1 | 27 ± 1 | 15 ± 1 | [1,3] hydrogen shift |
| CCC(C)(C)CNC(=S)S | 76 ± 1 | -6 ± 1 |  |
| CCC(C)(C)CN=C(S)S | 94 ± 2 | 5 ± 1 |  |
| C=NC(S)(S)CC(C)CC | 109 ± 1 | 20 ± 1 |  |

# C/C=N\CC1CCO1

| product | barrier (kcal/mol) | reaction energy (kcal/mol) | kind |
|---|---|---|---|
| C/C=N\C=C\CCO | 60 ± 1 | -11 ± 1 |  |
| C=CC/N=C\C.C=O | 64 ± 1 | 13 ± 1 | retro-[2+2] cycloaddition |
| C/C=N\CC=O.C=C | 64 ± 1 | 8 ± 1 | retro-[2+2] cycloaddition |
| C1=COC1.C=NCC | 64 ± 1 | 33 ± 1 |  |

# C#CC/C([CH2+])=C/CO

| product | barrier (kcal/mol) | reaction energy (kcal/mol) | kind |
|---|---|---|---|
| C#CCC1=CC[OH+]C1 | 11 ± 1 | -17 ± 1 | ring closure (ring of 5) |

# C=CCOC(=S)CN

| product | barrier (kcal/mol) | reaction energy (kcal/mol) | kind |
|---|---|---|---|
| C=CCSC(=O)CN | 32 ± 1 | -14 ± 1 | [3,3] sigmatropic shift |
| C=C=C.NCC(=O)S | 58 ± 1 | 22 ± 1 |  |
| S=C1CNCCCO1 | 66 ± 1 | -8 ± 1 |  |
| C=CC=O.NCC=S | 68 ± 1 | 20 ± 1 |  |

# N[C@]1(S)C[C@H]2C[C@@H]1CN2

| product | barrier (kcal/mol) | reaction energy (kcal/mol) | kind |
|---|---|---|---|
| [NH3+][C@]1([S-])C[C@H]2C[C@@H]1CN2 | 32 ± 1 | 20 ± 1 | [1,3] hydrogen shift |
| NC(=S)CC1CCCN1 | 66 ± 1 | -11 ± 1 |  |
| C[C@H]1C[C@@H](C(N)=S)CN1 | 66 ± 1 | -13 ± 1 |  |